Calculated reactions (gas phase, no zero-point energy; from a machine-learned potential, ±2 kJ/mol)

Reactant: C=CCS/C=C/C(=O)OC
Product: C=CCC(C=S)C(=O)OC
Barrier: 136 kJ/mol

---

Reactant: C#CC/C=C/SC(C=C)CC(=O)O
Product: C#CCC(C=S)C/C=C/CC(=O)O
Barrier: 99 kJ/mol

Reactant: C#CC/C=C/SC(C=C)CC(=O)O
Product: C=CC(CC(=O)O)SC1C=CC=C1
Barrier: 280 kJ/mol

---

Reactant: C=CC(O)S/C=C/Br
Product: O/C=C/CC(Br)C=S
Barrier: 117 kJ/mol

Reactant: C=CC(O)S/C=C/Br
Product: C=CC=O.S=CCBr
Barrier: 141 kJ/mol

Reactant: C=CC(O)S/C=C/Br
Product: C/C=C/O.S=C=CBr
Barrier: 175 kJ/mol

Reactant: C=CC(O)S/C=C/Br
Product: C=C=CO.S=CCBr
Barrier: 243 kJ/mol